Lowest calculated barriers found (gas phase, electronic energies; relative to separate molecules; products apart, ions in contact; closed-shell steps only; from a machine-learned potential)

**CON1CCCC(C)C1**
* COCN1CCCC1C, activation energy 352 ± 3 kJ/mol; reaction energy -91 ± 3 kJ/mol

**OC1(Cl)CC=C(Cl)CO1**
* Cl.O=C1CC=C(Cl)CO1, activation energy 96 ± 3 kJ/mol; reaction energy 14 ± 3 kJ/mol  (loss of hydrogen chloride)
* Cl.OC1=CC=C(Cl)CO1, activation energy 121 ± 3 kJ/mol; reaction energy 83 ± 3 kJ/mol  (loss of hydrogen chloride)
* C=C(Cl)C(Cl)CC(=O)O, activation energy 191 ± 3 kJ/mol; reaction energy -42 ± 3 kJ/mol
* O=C(Cl)C/C=C(/Cl)CO, activation energy 205 ± 3 kJ/mol; reaction energy 25 ± 3 kJ/mol
* C=CC(Cl)COC(=O)Cl, activation energy 302 ± 3 kJ/mol; reaction energy 13 ± 3 kJ/mol
* Cl[C@]12CC[C@](Cl)(OC1)O2, activation energy 306 ± 3 kJ/mol; reaction energy 19 ± 3 kJ/mol
* OC/C(Cl)=C\C=C(/O)Cl, activation energy 338 ± 3 kJ/mol; reaction energy 81 ± 3 kJ/mol

**CCC(OCl)C(C)(C)F**
* CCC(=O)C(C)(C)F.Cl, activation energy 218 ± 9 kJ/mol; reaction energy -167 ± 3 kJ/mol  (loss of hydrogen chloride)
* CCC(O)(Cl)C(C)(C)F, activation energy 229 ± 3 kJ/mol; reaction energy -195 ± 3 kJ/mol
* C=C(C)C(CC)OCl.F, activation energy 249 ± 3 kJ/mol; reaction energy 61 ± 3 kJ/mol  (loss of hydrogen fluoride)
* CCC(OCl)=C(C)C.F, activation energy 257 ± 3 kJ/mol; reaction energy 57 ± 3 kJ/mol  (loss of hydrogen fluoride)

**[NH2+]=C(Br)C(=O)[O-]**
* N=C(Br)C(=O)O, activation energy 6 ± 2 kJ/mol; reaction energy -84 ± 2 kJ/mol  ([1,4] hydrogen shift)
* N[C]Br.O=C=O, activation energy 16 ± 2 kJ/mol; reaction energy 3 ± 2 kJ/mol  (dissociation)

**O=CC1CC1.[CH2-][S+](C)C**
* C[S+](C)CC([O-])C1CC1, activation energy 10 ± 3 kJ/mol; reaction energy -45 ± 3 kJ/mol  (addition)
* C[S+](C)C.[O-]C=C1CC1, activation energy 116 ± 3 kJ/mol; reaction energy 30 ± 3 kJ/mol  (hydrogen transfer between molecules)
* C[S+](C)CCC/C=C\[O-], activation energy 223 ± 3 kJ/mol; reaction energy -129 ± 3 kJ/mol

**CSC1(C)CNCN1S**
* C=NCC(C)(NS)SC, activation energy 275 ± 3 kJ/mol; reaction energy 36 ± 3 kJ/mol
* CNCC(C)(N=S)SC, activation energy 288 ± 3 kJ/mol; reaction energy 113 ± 9 kJ/mol
* C=C(CNCNS)SC, activation energy 305 ± 3 kJ/mol; reaction energy 67 ± 3 kJ/mol

**C=C(CC)/C(S)=C(\C)OC**
* C=C(OC)/C(S)=C(\C)CC, activation energy 161 ± 3 kJ/mol; reaction energy -11 ± 3 kJ/mol  ([1,5] hydrogen shift)
* CC/C(C)=C1/SC1(C)OC, activation energy 173 ± 3 kJ/mol; reaction energy -5 ± 3 kJ/mol
* CCC1(C)S/C1=C(/C)OC, activation energy 229 ± 3 kJ/mol; reaction energy -3 ± 3 kJ/mol
* C=C=C(S)C(=C)OC.CC, activation energy 371 ± 3 kJ/mol; reaction energy 143 ± 3 kJ/mol  (loss of ethane)

**CC1=CCC1=O.N=C1C=NC=N1**
* C[C@]12NC3=N[C@@H](N=C3)[C@H]1CC2=O, activation energy 185 ± 4 kJ/mol; reaction energy 77 ± 4 kJ/mol  ([4+2] cycloaddition)
* CC1=C(C2N=CC(N)=N2)CC1=O, activation energy 302 ± 4 kJ/mol; reaction energy -139 ± 4 kJ/mol  (addition)

**C=C(C)CC(=C=N)[SiH2]C(=C)C**
* C=C1CCC(C)[SiH2]C(=C=N)C1, activation energy 185 ± 3 kJ/mol; reaction energy -55 ± 3 kJ/mol
* C=C1CCC(C)CC(=C=N)[SiH2]1, activation energy 189 ± 3 kJ/mol; reaction energy -62 ± 3 kJ/mol
* C=C(C)CC1=C=NCC(C)[SiH2]1, activation energy 265 ± 3 kJ/mol; reaction energy 30 ± 3 kJ/mol
* C=C(C)CC(=C=N)[Si@H]1C[C@@H]1C, activation energy 301 ± 9 kJ/mol; reaction energy 43 ± 3 kJ/mol
* C=C(C)CC(=C=N)[SiH]=C(C)C, activation energy 320 ± 3 kJ/mol; reaction energy 82 ± 3 kJ/mol  ([1,3] hydrogen shift)

**CCCC/C=N\CN**
* C=N.CCCCC=N, activation energy 242 ± 2 kJ/mol; reaction energy 75 ± 2 kJ/mol
* C=C/N=C/N.CCC, activation energy 311 ± 2 kJ/mol; reaction energy 30 ± 2 kJ/mol

**CCOC1(C)[BH2-][N+](=N)C1**
* BN=N.C=C(C)OCC, activation energy 157 ± 3 kJ/mol; reaction energy 102 ± 3 kJ/mol  (retro-[2+2] cycloaddition)
* CC1=C[N+](=N)[BH2-]1.CCO, activation energy 204 ± 3 kJ/mol; reaction energy 50 ± 3 kJ/mol  (loss of ethanol)
* CCOC1(C)[BH2-][N+](N)=C1, activation energy 327 ± 3 kJ/mol; reaction energy -7 ± 3 kJ/mol  ([1,3] hydrogen shift)

**C=C(F)C1=C2O[C@H]1CO[C@@H]2C**
* C=C(F)C1=CCOC(C)C1=O, activation energy 79 ± 3 kJ/mol; reaction energy -293 ± 3 kJ/mol  (ring opening)